Calculated reactions, lowest barriers found (gas phase, electronic energies; ±0.4 kcal/mol)

**C1=C2CON2C1**
  C=CC1=NOC1   barrier 8.7 kcal/mol   ΔE = -49.3 kcal/mol
  OCC1=CC=N1   barrier 54.3 kcal/mol   ΔE = -38.2 kcal/mol